Loss of hydrogen bromide: 12 computed examples (gas phase, electronic energies; products apart; closed-shell steps only; from a machine-learned potential, ±0.6 kcal/mol)

reaction energy in kcal/mol
CC1(Br)CCON1 → Br.CC1=NOCC1: 5
CN(S)SCC(C)(O)Br → Br.C/C(O)=C/SN(C)S: 17
C[C@]1(Br)OC[C@]12CCCS2 → Br.C=C1OCC12CCCS2: 22
C=C[C@](S)(Br)[C@H](O)CC(C)C → Br.C=CC(=S)C(O)CC(C)C: 10
CC(=S)[C@](S)(Br)[C@H](C)F → Br.CC(=S)/C(S)=C(\C)F: 14
C=C/C(S)=C(\S)Br → Br.C=CC(S)=C=S: 18
CC(C)C(P)Br → Br.CC(C)C=P: 19
S=C1NC1Br → Br.S=C1C=N1: 21
C=C(S)[C@H](C)[C@@H](C)Br → Br.C=CC(C)C(=C)S: 23
NOC(F)SBr → Br.NOC(F)=S: 9
C[C@H]1OC[C@H]1P(C)Br → Br.C=P[C@@H]1CO[C@@H]1C: 45
C=C(Br)C(C)(N)CC → Br.C#CC(C)(N)CC: 33